Computed activation energies (gas phase, electronic energies; closed-shell steps only; from a machine-learned potential, ±0.4 kcal/mol)

Start: O=CC(=O)c1ccccc1
* O[C]c1ccccc1.[C-]#[O+], barrier 60.4 kcal/mol  (loss of carbon monoxide)